Calculated relative energies of isomers, kcal/mol (gas phase, no zero-point energy; best shapes found; from a machine-learned potential, ±0.6 kcal/mol)

| isomer | energy |
|---|---|
| C=CC/C=C(\C=C\C)N(C)O | 0.0 |
| C/C=C/[C@@]1(N(C)O)C=C[C@H]1C | 6.6 |
| C=C/C=C(/CC1CC1)N(C)O | 6.8 |
| C/C=C/[C@@]1(N(C)O)C[C@H]2C[C@H]21 | 12.2 |

---

| isomer | energy |
|---|---|
| CC1=N/[N+](=C\Cl)[BH2-]/C(=C(/C)Cl)O1 | 0.0 |
| BN(/N=C/C)C(Cl)CC(Cl)=C=O | 6.6 |
| C=CN1/[N+](=C\Cl)[BH2-]C(=O)C1(C)Cl | 16.3 |
| C=C(Cl)C(=O)[BH2-][N+](=C/Cl)/N=C/C | 17.7 |
| C[C@@H]1C[C@@](Cl)(C#[O+])[BH2-][N+]([CH-]Cl)=N1 | 42.9 |
| C=C(Cl)C(=O)B/[N+]([CH-]Cl)=N\CC | 50.3 |
| CC1OC2=C(Cl)CN1/[N+](=C\Cl)[BH2-]2 | 54.6 |

---

| isomer | energy |
|---|---|
| NC=C=CN(N)C=O | 0.0 |
| N=C=CC1OCN1N | 27.3 |
| N=C=C=COCNN | 35.2 |
| NC#CC1OCN1N | 42.5 |
| NC1=[C-]C2OC[N+]12N | 88.8 |

---

| isomer | energy |
|---|---|
| C=C(F)/C(C)=N/CN | 0.0 |
| C[C@@H]1N2CN2[C@]1(C)F | 29.8 |
| C=C(F)C(C)N1CN1 | 32.3 |

---

| isomer | energy |
|---|---|
| CC/C(C)=C(/C)Br | 0.0 |
| C=C(CC)C(C)Br | 0.3 |
| C=C[C@@H](C)[C@@H](C)Br | 2.1 |
| CC(Br)C1(C)CC1 | 5.0 |
| CC1(CCBr)CC1 | 8.1 |

---

| isomer | energy |
|---|---|
| C=C([SiH3])C(C)(C)N | 0.0 |
| CC(C)(N)C1C[SiH2]1 | 8.7 |
| CC1(C)NC1(C)[SiH3] | 11.3 |

---

| isomer | energy |
|---|---|
| C=C1OP(C)[C@@H](C)[C@@]1(C)O | 0.0 |
| C[C@@H]1P(C)O[C@]2(C)O[C@]12C | 3.2 |
| C=C(OP(C)CC)C(C)=O | 6.1 |
| C=COP(C)C(C)C(C)=O | 6.2 |
| C=P[C@@H](C)[C@@](C)(O)C(C)=O | 19.9 |
| C#C[C@](C)(O)[C@H](C)P(C)O | 29.0 |

---

| isomer | energy |
|---|---|
| CN/C=C(/C)C(C)=O | 0.0 |
| C/N=C/C(C)=C(\C)O | 12.9 |
| C=C(O)/C(C)=C\NC | 17.3 |

---

| isomer | energy |
|---|---|
| CC(N)(O)C=O | 0.0 |
| C[C@@]1(N)O[C@H]1O | 16.6 |
| C[C@@]1(O)N[C@H]1O | 22.0 |

---

| isomer | energy |
|---|---|
| C=C(C)C(=O)P(C)C | 0.0 |
| C=C(C)/C(OC)=P\C | 24.8 |
| C=C=C(OC)P(C)C | 36.5 |